Addition, calculated (gas phase, electronic energies; relative to separate molecules)

reaction energy, barrier in kcal/mol
C=C=CPC.O=C1OC2=C1C2 | C#C[C@@H](PC)[C@@]12C[C@@H]1C(=O)O2 | -97.8 ± 0.8 | -0.5 ± 0.8
BC1CC1(C)C.C#CC(N)CS | CC1(C)C[C@@H]1B/C=C/[C@H](N)CS | -50.8 ± 0.8 | 3.0 ± 0.8
C=CCC#CS.OCC1(Br)C=C1 | OC[C@@]1(Br)C[C@H]1C/C=C/C#CS | -48.4 ± 0.8 | 23.9 ± 0.8
C=CCC(C)=N.O=C1CN=C1Br | CC(=N)/C=C\CC1(O)CN=C1Br | -15.9 ± 0.8 | 26.8 ± 0.8
C/C=C\P.C1=NC=NCC1 | CC(C=P)N1CCC=NC1 | -10.3 ± 0.7 | 27.8 ± 0.7
C=C1C[Si]1(C)Cl.C=CCNCS | C[Si@@]1(Cl)C[C@H]1CC/C=C/NCS | -34.5 ± 0.8 | 29.6 ± 0.9
FC12O[PH]1=C2Br.SC=C1CCC1 | FC12OP1(C1(CS)CCC1)=C2Br | -33.5 ± 0.8 | 30.2 ± 1.0
C=C=NC(=O)O.OOCP | O=C(O)/N=C/CPCOO | -36.5 ± 0.7 | 32.1 ± 0.7
C=C=CPC.O=C1OC2=C1C2 | C#C[C@@H](PC)[C@@]1(O)OC2=C1C2 | -8.8 ± 0.8 | 34.0 ± 0.8
CC#CPC.N=CP1NC1=O | CP=C=C(C)C1(O)NP1C=N | -17.7 ± 0.8 | 34.1 ± 0.8
C=CCC(C)=N.O=C1CN=C1Br | CC(=N)C[C@@H](C)[C@@]1(Br)N=CC1=O | -28.1 ± 0.8 | 35.8 ± 0.9
BSCCC=C.Nc1cocn1 | BSCCCCC1OC=NC1=N | -23.8 ± 0.8 | 37.2 ± 0.8
C/C(Cl)=C/[SiH3].Cl/C=C\CBr | C[C@@](Cl)(C[SiH3])[C@H](Cl)/C=C/Br | -20.9 ± 0.7 | 37.6 ± 0.7
C=CC(C)C=C.CC#CC[SiH3] | C=C[C@@H](C)[C@@H](C)C(C)=C=C[SiH3] | -26.4 ± 0.8 | 38.2 ± 0.8
C=NC(C)C=S.CN1CNOC1 | C=NC(C)CSN1CN(C)CO1 | -15.7 ± 0.8 | 39.0 ± 0.8
C#CO[SiH2]C.O/C(F)=N/CS | C=C(O[SiH2]C)C(O)(F)/N=C/S | -44.7 ± 0.8 | 39.3 ± 0.8
O=C(Cl)C1CP1.S/C=C/OCCl | S=C[C@@H](OCCl)O[C@H](Cl)[C@H]1CP1 | -0.1 ± 0.8 | 39.6 ± 0.8
N#CC(Br)OCl.O/C=N\C(O)Br | N=C([C@@H](O)/N=C(/O)Br)[C@@H](Br)OCl | -13.3 ± 0.8 | 41.0 ± 0.8
O=CC(=S)N=O.OCCC(F)S | O=N/C(=C/O)S[C@@H](CO)[C@@H](F)S | -25.8 ± 2.2 | 42.0 ± 2.2
N#CC(Br)OCl.O/C=N\C(O)Br | O/C(Br)=N\[C@@H](O)/N=C/[C@@H](Br)OCl | -11.9 ± 0.8 | 42.5 ± 0.9
C=C[SiH](C)C.NC1(P)CCN1 | C[SiH](C)CCN1CCC1(N)P | -21.4 ± 0.8 | 45.2 ± 0.8
C=C(C)C=C=N.FCBr | CC(C)=CC(=N)C(F)Br | -32.4 ± 0.6 | 48.5 ± 0.6
NC(S)=C=CCN1OS1.N[C@@H](O)[C@H]1CO1 | N[C@@](S)(/C=C\CN1OS1)N[C@@H](O)[C@H]1CO1 | -23.7 ± 1.1 | 49.5 ± 1.1
C=CP(C)Cl.OC1SC=C1S | CP(Cl)CCOC1SC=C1S | -16.1 ± 0.8 | 51.3 ± 0.8
C=CC(=O)PF.O=C1BNCO1 | C=CC(O)(PF)N1BC(=O)OC1 | -8.5 ± 0.8 | 52.4 ± 0.8